Calculated reaction energies (electronic energies, gas phase; products apart; closed-shell steps only; from a machine-learned potential, ±0.6 kcal/mol)

Reactions of O[C@H]1[C@H]2CO[C@H](F)[C@@]12O
- O=C[C@H]1CO[C@H](F)[C@@H]1O: reaction energy -17.4 kcal/mol
- F.O=CC1C[OH+]C=C1[O-]: reaction energy 47.3 kcal/mol
- O=C1[C@@H](O)CCO[C@@H]1F: reaction energy -21.6 kcal/mol
- O[C@]12O[C@H]1CCO[C@@H]2F: reaction energy -3.4 kcal/mol
- O.O[C@H]1C2=C1[C@@H](F)OC2: reaction energy 57.9 kcal/mol

---

Reactions of CN1CC/C1=C(\N)S
- CN1CC/C1=C(\[NH3+])[S-]: reaction energy 20.0 kcal/mol